Calculated relative energies of isomers, kcal/mol (gas phase, no zero-point energy; best shapes found; ±0.6 kcal/mol)

CC(=N)OC(C)(O)C=N < CC1=NNCC(C)(O)O1 ≈ CC(=O)CNNC(C)=O < CC(=O)CN/N=C(/C)O < C=C(O)CNNC(C)=O < C=C(O)CN/N=C(/C)O
0, 5, 5, 12, 14, 21

COC/C=C(/O)CC(C)=O < COC/C=C(/O)CCC=O < COC/C=C(O)\C=C\CO < COC/C=C(O)\C=C/CO < COC/C=C(/O)CC1CO1
0, 5, 18, 19, 28

CC(=O)CCl < C/C(O)=C\Cl < C/C(Cl)=C\O
0, 10, 12

CC(=O)NCC(=O)CO < CC(=O)NC/C(O)=C\O < C[C@]1(O)NCC(=O)[C@@H]1O < C[C@H]1NCC(=O)[C@@H](O)O1 < C=C(O)C(O)OC(C)=N < C=C(O)NC/C(O)=C\O
0, 10, 11, 16, 19, 39

N#CC/C(O)=C/c1cccs1 < N#CCC(=O)/C=C1\CC=CS1 < N#C/C=C(O)\C=C1/CC=CS1
0, 8, 15

CC(=O)CC(C)C < C=C(O)CC(C)C < CC(C)C/C=C\O
0, 11, 15

NC(=O)CSCCO < N=C(O)CSCCO < N/C(O)=C\SCCO
0, 12, 17

O=CCCC1C=CCCCC1 < O=CCC[C@H]1CC[C@@H]2CC[C@H]12 < C=CCCC(C=C)CCC=O
0, 3, 20

CC(=O)Cc1ccc(Cl)cc1 < C=C(O)Cc1ccc(Cl)cc1 < C=C1CC2=CC=C(Cl)CC2O1
0, 11, 35

CC=C=CC(C)=O < CC#C/C=C(/C)O < CC#C[C@H]1C[C@H]1O
0, 4, 25